Computed reactions and their energies (electronic energies, gas phase; reactants and products apart; ±3 kJ/mol)

# C=C[C@H](C)[C@](N)(S)CC

| product | reaction energy (kJ/mol) |
|---|---|
| C=C[C@H](C)[C@]([NH3+])([S-])CC | +80 |
| C=CC(C)/C(N)=C/C.S | +74 |
| C=CC(C)C(=N)CC.S | +60 |
| C=CCC.CCC(N)=S | +20 |
| CC[C@]1(S)NCC[C@@H]1C | -48 |

* * *

# SC1=CC=CC1.SCS

| product | reaction energy (kJ/mol) |
|---|---|
| SC(S)C1(S)C=CCC1 | -80 |

* * *

# CN1CC([SiH3])=C1O

| product | reaction energy (kJ/mol) |
|---|---|
| C=C([SiH3])/C(O)=N/C | -83 |
| C=C([SiH3])/C(O)=N\C | -73 |
| CNCC([SiH3])=C=O | -63 |